Isomers, calculated energies in kJ/mol (electronic energies, gas phase; best shapes found)

| isomer | energy |
|---|---|
| CC1=CN[C@H](N)[C@]1(C)N | 0 |
| C[C@@H](C=N)[C@@](C)(N)C=N | 51 ± 3 |
| C/C(=C/N)C(C)(N)C=N | 53 ± 3 |
| C[C@]12CN[C@H](N1)[C@]2(C)N | 90 ± 3 |

| isomer | energy |
|---|---|
| CC1(F)NCS1 | 0 |
| C=[NH+]C(C)(F)[S-] | 96 ± 2 |
| C/C(F)=[NH+]/C[S-] | 103 ± 2 |

| isomer | energy |
|---|---|
| C#CC(=C)N(C)CC | 0 |
| C#C[C-](C)/[N+](C)=C/C | 92 ± 2 |
| C#C[C-](C)/[N+](C)=C\C | 101 ± 2 |

| isomer | energy |
|---|---|
| C=C1CCOC=C1SS | 0 |
| C=C1CCOCC1=S=S | 45 ± 3 |
| C=CC(=C)C(C=O)SS | 50 ± 3 |
| CC1=C(S[S-])C=[O+]CC1 | 103 ± 9 |
| [S-]C1=C(CS)CC[O+]=C1 | 112 ± 9 |